Calculated reaction energies (gas phase, no zero-point energy; products apart; ±0.6 kcal/mol)

CCB/C(=C(\O)[CH2:2][Br:3])[SH:1] → CCBC(C(O)=[CH2:2])=[S:1].[BrH:3] (loss of hydrogen bromide): broken S1–H4, C2–Br3; formed Br3–H4; ΔE = 12.3 kcal/mol

C[CH2:1][BH:2]/C(=C(/CBr)[OH:4])[SH:3] → BrC/C(=C1/[BH:2][SH+:3]1)[O-:4].C[CH3:1] (loss of ethane): broken C1–B2, O4–H5; formed C1–H5, B2–S3; ΔE = 27.7 kcal/mol

CC[BH:1]/[C:2](=C(/CBr)[OH:4])[SH:3] → CC[BH-:1]1[CH:2](C(CBr)=[O:4])[SH+:3]1 (rearrangement): broken O4–H5; formed B1–S3, C2–H5; ΔE = -11.8 kcal/mol

CCB/C(=C(\O)[CH2:2]Br)[SH:1] → CCBC(/C(O)=[CH:2]/Br)=[S:1].[H:3][H:4] (loss of hydrogen): broken S1–H3, C2–H4; formed H3–H4; ΔE = 29.0 kcal/mol